Computed reactant, transition state and product (gas phase, electronic energies; ±0.7 kcal/mol)

CC#CO/C(CON)=N\C → CC=C=O.CN=C=CON

Reactant (Å):
C 3.41 -0.93 -1.10
C 2.24 -0.33 -0.47
C 1.26 0.16 0.02
O 0.23 0.75 0.60
C -0.95 0.03 0.77
C -1.18 -1.14 -0.14
O -1.00 -0.82 -1.50
N -1.95 0.20 -1.85
N -1.79 0.39 1.64
C -1.46 1.53 2.48
H 4.32 -0.69 -0.55
H 3.31 -2.01 -1.14
H 3.53 -0.57 -2.12
H -0.45 -1.93 0.06
H -2.19 -1.51 0.06
H -1.37 0.95 -2.22
H -2.44 -0.20 -2.65
H -0.51 1.38 3.00
H -2.25 1.66 3.21
H -1.37 2.44 1.88

Transition state (Å), 42.6 kcal/mol above it:
C 2.98 -1.68 -0.82
C 1.99 -0.76 -0.21
C 1.75 0.23 0.52
O 1.15 1.09 1.14
C -1.22 0.26 0.57
C -0.83 -0.68 -0.40
O -1.06 -0.24 -1.71
N -2.48 -0.17 -1.95
N -1.70 0.99 1.36
C -1.31 1.98 2.33
H 3.96 -1.57 -0.34
H 2.68 -2.72 -0.71
H 3.11 -1.48 -1.88
H 0.45 -0.80 -0.34
H -1.22 -1.67 -0.18
H -2.60 0.75 -2.36
H -2.63 -0.83 -2.71
H -0.54 1.55 2.95
H -2.18 2.27 2.91
H -0.90 2.83 1.80

Product (Å), at 2.1 kcal/mol:
C 3.20 -1.13 -1.05
C 1.88 -0.49 -0.72
C 1.77 0.52 0.11
O 1.66 1.42 0.84
C -2.05 0.34 0.89
C -1.95 -0.70 0.10
O -1.37 -0.56 -1.15
N -2.34 -0.97 -2.14
N -2.22 1.31 1.63
C -1.19 1.75 2.56
H 4.01 -0.67 -0.48
H 3.19 -2.19 -0.81
H 3.44 -1.02 -2.10
H 0.95 -0.83 -1.16
H -2.29 -1.69 0.39
H -2.74 -0.09 -2.46
H -1.75 -1.29 -2.90
H -0.33 1.07 2.59
H -1.64 1.83 3.55
H -0.86 2.74 2.25

Changing bonds at start, saddle and product (Å; atoms numbered as listed): O4–C5 1.40, 2.57, 3.87; C6–H14 1.09, 1.28, 3.16; C2–H14 3.18, 1.55, 1.08


CCF → C=C.F (loss of hydrogen fluoride)

Reactant (Å):
C -0.69 -0.28 0.17
C 0.65 0.31 -0.25
F -0.68 -0.57 1.53
H -0.90 -1.22 -0.35
H -1.51 0.41 -0.00
H 1.15 -0.31 -0.99
H 0.54 1.31 -0.65
H 1.29 0.36 0.63

Transition state (Å), 60.1 kcal/mol above it:
C 0.50 -0.04 -0.45
C -0.76 -0.43 0.00
F 0.73 1.23 0.96
H 0.62 0.70 -1.22
H 1.39 -0.59 -0.17
H -1.64 -0.06 -0.51
H -0.86 -1.36 0.54
H -0.34 0.49 0.83

Product (Å), at 8.1 kcal/mol:
C 0.47 -0.29 -0.73
C -0.73 -0.60 -0.23
F 0.28 1.62 1.78
H 0.58 0.49 -1.47
H 1.36 -0.81 -0.42
H -1.62 -0.08 -0.55
H -0.85 -1.38 0.50
H 0.15 1.00 1.10

Bond lengths, start to saddle to product (Å; atoms in order): C1–F3 1.39, 1.91, 3.16; C2–H8 1.09, 1.31, 2.26; F3–H8 2.36, 1.31, 0.93


CCNN1CCCOC1 → C1CNCOC1.CC=N

Reactant (Å):
C -0.84 2.64 1.83
C -1.30 1.64 0.79
N -0.37 0.53 0.73
N -0.74 -0.38 -0.32
C -0.37 -1.74 0.06
C 1.14 -1.94 0.07
C 1.71 -1.46 -1.25
O 1.32 -0.12 -1.52
C -0.10 -0.03 -1.57
H -1.53 3.47 1.90
H 0.14 3.04 1.57
H -0.75 2.17 2.81
H -1.42 2.14 -0.18
H -2.27 1.23 1.06
H 0.57 0.88 0.54
H -0.83 -2.41 -0.67
H -0.81 -1.94 1.03
H 1.58 -1.37 0.89
H 1.39 -2.99 0.22
H 2.80 -1.47 -1.26
H 1.36 -2.11 -2.07
H -0.49 -0.70 -2.34
H -0.33 1.00 -1.82

Transition state (Å), 74.4 kcal/mol above it:
C -1.30 2.23 2.24
C -0.94 1.93 0.80
N 0.10 0.91 0.70
N -0.52 -0.15 -0.21
C -0.21 -1.53 0.23
C 1.25 -1.82 -0.08
C 1.54 -1.50 -1.53
O 1.18 -0.15 -1.83
C -0.18 0.06 -1.63
H -2.12 2.95 2.26
H -0.48 2.66 2.83
H -1.64 1.34 2.76
H -0.64 2.83 0.25
H -1.50 0.22 -0.05
H 0.91 1.21 0.17
H -0.88 -2.20 -0.31
H -0.43 -1.57 1.29
H 1.88 -1.21 0.56
H 1.46 -2.87 0.12
H 2.60 -1.59 -1.76
H 0.99 -2.17 -2.20
H -0.78 -0.63 -2.24
H -0.42 1.10 -1.86

Product (Å), at -7.5 kcal/mol:
C 0.03 2.56 3.47
C -0.18 2.19 2.04
N -0.29 0.98 1.67
N -1.06 -0.32 -1.11
C -0.67 -1.54 -0.40
C 0.85 -1.61 -0.41
C 1.36 -1.49 -1.83
O 0.85 -0.32 -2.46
C -0.55 -0.34 -2.46
H -0.79 3.20 3.81
H 0.95 3.13 3.59
H 0.07 1.66 4.08
H -0.22 3.02 1.33
H -2.07 -0.23 -1.13
H -0.43 0.91 0.66
H -1.08 -2.44 -0.89
H -1.04 -1.50 0.62
H 1.25 -0.80 0.20
H 1.19 -2.56 0.02
H 2.44 -1.41 -1.87
H 1.06 -2.36 -2.42
H -0.88 -1.24 -3.01
H -0.89 0.55 -2.99

Changing bonds at start, saddle and product (Å; atoms numbered as listed): C2–H14 1.09, 1.99, 4.41; N3–N4 1.43, 1.53, 3.16; N4–H14 2.62, 1.06, 1.01